Lowest calculated barriers found (gas phase, electronic energies; reactants and products apart; closed-shell steps only; from a machine-learned potential)

reaction, reaction energy, barrier (kcal/mol)
C/N=C(\C)N.C=CC1=NON1C -> C=N[C@](C)(N)[C@H](C)C1=NON1C | -15.4 ± 0.8 | 30.8 ± 0.8
C/N=C(\C)N.C=CC1=NON1C -> C=N[C@](C)(N)[C@@H](C)C1=NON1C | -15.1 ± 0.8 | 31.5 ± 0.9
C/N=C(\C)N.C=CC1=NON1C -> C=NC(C)(N)CCC1=NON1C | -15.3 ± 0.8 | 36.9 ± 0.9
C/N=C(\C)N.C=CC1=NON1C -> CC(=N)N(C)C(C)C1=NON1C | -21.2 ± 0.8 | 41.0 ± 0.8
C/N=C(\C)N.C=CC1=NON1C -> C/C(N)=N\CC/C=C1\NON1C | -4.0 ± 0.8 | 57.8 ± 0.9
NCCCOP(=O)(O)O -> NCCCOP(=O)([O-])[OH2+] | 35.0 ± 0.6 | 48.5 ± 0.6
NCCCOP(=O)(O)O -> C=CCN.O=P(O)(O)O | 17.8 ± 0.6 | 49.4 ± 0.6
NCCCOP(=O)(O)O -> NC1CCOP1(O)(O)O | 26.1 ± 0.7 | 51.1 ± 0.6
NCCCOP(=O)(O)O -> C=CCOP(=O)(O)O.N | 18.5 ± 0.6 | 69.2 ± 0.6
N=CC(F)=C=O -> O=C1NC=C1F | 0.7 ± 0.5 | 16.3 ± 0.4
N=CC(F)=C=O -> N=C=C(F)C=O | 2.2 ± 0.4 | 41.5 ± 0.5
N=CC(F)=C=O -> C#N.OC#CF | 50.3 ± 0.4 | 61.1 ± 0.4
N=CC(F)=C=O -> N[C]C(F)=C=O | 22.2 ± 0.4 | 75.7 ± 0.4
N=CC(F)=C=O -> F.N=C=C=C=O | -2.1 ± 0.4 | 80.6 ± 0.4
N=CC(F)=C=O -> N=COC#CF | 42.4 ± 0.4 | 96.4 ± 0.5
C=COCNO.CC(=S)C1CP1 -> C=C(S[C@H](C)OCNO)[C@@H]1CP1 | -14.4 ± 0.8 | 29.0 ± 0.8
C=COCNO.CC(=S)C1CP1 -> CC(=S)[C@H]1CP1[C@H](C)OCNO | -27.3 ± 0.8 | 68.8 ± 0.8
C[C@H]1[C@@H]2CNP12 -> C=CC(C)P=N | -1.5 ± 0.4 | 42.3 ± 2.2
C[C@H]1[C@@H]2CNP12 -> CC1C=CNP1 | -17.0 ± 0.4 | 51.8 ± 2.0
C[C@H]1[C@@H]2CNP12 -> C=CC1CNP1 | 5.4 ± 0.4 | 58.1 ± 0.4
N#CCCB(O)O -> N=C1CCB(O)O1 | 3.0 ± 0.5 | 63.1 ± 0.5
N#CCCB(O)O -> OB(O)N=C1CC1 | 28.1 ± 0.5 | 65.9 ± 0.5
N#CCCB(O)O -> CCC#N.O=BO | 25.8 ± 0.5 | 70.7 ± 0.5
N#CCCB(O)O -> [NH+]#CCCB([O-])O | 72.7 ± 0.5 | 74.5 ± 0.5
N#CCCB(O)O -> OB(O)CC1C=N1 | 45.7 ± 0.5 | 89.6 ± 2.1
N#CCCB(O)O -> N=C=CCB(O)O | 29.1 ± 0.5 | 94.7 ± 0.5
N#CCCB(O)O -> OB1CCC(O)=N1 | 11.6 ± 0.5 | 99.7 ± 0.5
N#CCCB(O)O -> C=CB(O)O.[C-]#[NH+] | 46.7 ± 0.5 | 102.0 ± 0.5
N#CCCB(O)O -> N=C1CC1B(O)O | 37.5 ± 0.5 | 103.8 ± 0.5
N#CCCB(O)O -> OB1CCC=NO1 | 43.1 ± 0.5 | 112.0 ± 0.5